Calculated start, saddle point and product (gas phase, no zero-point energy; ±0.4 kcal/mol)

C#CCc1ccc(C)cc1 → CC1=CC2C=CC=C2C=C1

Start (Å)
C -2.21 2.00 2.97
C -1.65 2.10 1.91
C -0.96 2.23 0.63
C -0.35 0.95 0.11
C 0.04 0.88 -1.23
C 0.63 -0.27 -1.74
C 0.85 -1.38 -0.93
C 1.48 -2.63 -1.47
C 0.45 -1.31 0.41
C -0.14 -0.16 0.92
H -2.72 1.91 3.90
H -0.18 2.99 0.73
H -1.67 2.62 -0.11
H -0.11 1.73 -1.87
H 0.93 -0.30 -2.78
H 2.34 -2.93 -0.87
H 1.82 -2.49 -2.49
H 0.77 -3.46 -1.47
H 0.60 -2.16 1.05
H -0.45 -0.13 1.96

Saddle point (Å), 67.8 kcal/mol above the start
C -2.14 2.07 3.01
C -1.60 2.18 1.87
C -1.25 2.00 0.50
C -0.51 0.86 0.02
C -0.06 0.82 -1.30
C 0.60 -0.29 -1.80
C 0.84 -1.40 -0.99
C 1.55 -2.61 -1.52
C 0.40 -1.36 0.34
C -0.26 -0.25 0.84
H -1.90 2.41 4.00
H -0.62 2.83 1.73
H -1.47 2.81 -0.18
H -0.24 1.67 -1.95
H 0.93 -0.30 -2.83
H 2.41 -2.87 -0.89
H 1.91 -2.45 -2.53
H 0.89 -3.48 -1.53
H 0.59 -2.21 0.98
H -0.60 -0.24 1.87

Product (Å), -3.7 kcal/mol from the start
C -0.58 0.90 2.18
C -1.24 2.03 1.85
C -1.04 2.32 0.44
C -0.24 1.36 -0.10
C 0.09 1.05 -1.46
C 0.44 -0.23 -1.76
C 0.45 -1.29 -0.76
C 0.65 -2.70 -1.24
C 0.27 -1.00 0.55
C 0.20 0.43 0.99
H -0.51 0.46 3.17
H -1.82 2.64 2.52
H -1.48 3.15 -0.10
H -0.02 1.79 -2.24
H 0.65 -0.50 -2.79
H 0.62 -3.41 -0.42
H 1.62 -2.80 -1.74
H -0.12 -2.97 -1.96
H 0.29 -1.78 1.29
H 1.24 0.72 1.24

Bond lengths, start to saddle to product (Å; atoms in order): C3-H12 1.09, 1.61, 2.25; C1-C10 3.63, 3.69, 1.50; C2-H12 2.08, 1.18, 1.08